Computed reactions and their energies (gas phase, no zero-point energy; reactants and products apart; closed-shell steps only)

C[C:2](=[CH2:1])[O:3]N=[C:4]=C=C=S>>C[C:2]#[CH:1].S=C=C=[CH:4]N=[O:3]
broken C1–H5, C2–O3; formed C4–H5
ΔE = 45 ± 2 kcal/mol

C=[C:1]([CH3:2])[O:3]N=[C:4]=C=C=S>>C=[C:1]=[CH2:2].S=C=C=[CH:4]N=[O:3]
broken C1–O3, C2–H5; formed C4–H5
ΔE = 46 ± 2 kcal/mol

---

C/C=N\O[C:1](C)([CH3:2])[F:3]>>C/C=N\O[C:1](C)=[CH2:2].[FH:3]
broken C1–F3, C2–H4; formed F3–H4
ΔE = 21 ± 1 kcal/mol

C/[CH:1]=N\[O:2][C:3](C)(F)[CH3:4]>>C[C:3](F)=[CH2:4].C[CH2:1]N=[O:2]
broken O2–C3, C4–H5; formed C1–H5
ΔE = 41 ± 1 kcal/mol

---

C[C@@]1(P)[C@H:2](C)[S:3]1.ONCN1C[NH:1]1>>C[C@@](P)([C@H:2](C)[N:1]1CN1CNO)[SH:3]
broken N1–H4, C2–S3; formed N1–C2, H4–S3
ΔE = -14 ± 1 kcal/mol

---

SCC[C:1]1(CS)N[SiH2][S:2]1>>SCC/[C:1](CS)=[NH+]\[SiH2][S-:2]
broken C1–S2
ΔE = 2 ± 1 kcal/mol

SCC[C:1]1([CH2:2]S)S[SiH2][NH:3]1>>SCC/[C:1](S[SiH2][NH2:3])=[CH:2]/S
broken C1–N3, C2–H4; formed N3–H4
ΔE = -6 ± 1 kcal/mol

SCC[C:1]1([CH2:2]S)S[SiH2][NH:3]1>>SCC/[C:1](S[SiH2][NH2:3])=[CH:2]\S
broken C1–N3, C2–H4; formed N3–H4
ΔE = -3 ± 1 kcal/mol

---

CS[NH:1][CH:2](C(C)(C)N)[OH:3]>>CC(C)(N)[CH:2]=[O:3].CS[NH2:1]
broken N1–C2, O3–H4; formed N1–H4
ΔE = 16 ± 1 kcal/mol

CS[NH:1][CH:2](C(C)(C)N)[OH:3]>>CS/[N:1]=[CH:2]/C(C)(C)N.[OH2:3]
broken N1–H4, C2–O3; formed O3–H4
ΔE = 12 ± 1 kcal/mol

CSNC(O)[C:1](C)([CH3:2])[NH2:3]>>CSNC(O)[C:1](C)=[CH2:2].[NH3:3]
broken C1–N3, C2–H4; formed N3–H4
ΔE = 22 ± 1 kcal/mol

CSN[CH:1]([OH:2])[C:3](C)(N)[CH3:4]>>CSN[C@H:1]([C@:3](C)(N)[OH:2])[CH3:4]
broken C1–O2, C3–C4; formed C1–C4, O2–C3
ΔE = 0 ± 1 kcal/mol

C[S:1][NH:2][CH:3](O)[C:4](C)(C)[NH2:5]>>C[C:4](C)=[NH:5].C[SH:1].O[CH:3]=[NH:2]
broken S1–N2, N2–H6, C3–C4, N5–H7; formed S1–H6, N2–H7
ΔE = 21 ± 1 kcal/mol

---

O=C[SiH2:1][CH2:2][C:3](=O)[Br:4]>>O=C[SiH2:1][Br:4].O=[C:3]=[CH2:2]
broken Si1–C2, C3–Br4; formed Si1–Br4
ΔE = 7 ± 1 kcal/mol

O=C[SiH2][CH2:1][C:2](=O)[Br:3]>>O=C[SiH2][CH:1]=[C:2]=O.[BrH:3]
broken C1–H4, C2–Br3; formed Br3–H4
ΔE = 22 ± 1 kcal/mol

BrC([CH2:3][SiH2][CH:2]=[O:1])=[O:4]>>BrC1=[CH:3][SiH2][CH:2]([OH:1])[O:4]1
broken C3–H5; formed O1–H5, C2–O4
ΔE = 11 ± 1 kcal/mol

Br[C:3](C[SiH2:2]C=[O:1])=[O:4]>>Br[C:3]1([OH:4])C[SiH:2]=C[O:1]1
broken Si2–H5; formed O1–C3, O4–H5
ΔE = 32 ± 1 kcal/mol

O=C[SiH2][CH2:1]C(Br)=[O:2]>>O=C[SiH2]/[CH:1]=C(/Br)[OH:2]
broken C1–H3; formed O2–H3
ΔE = 18 ± 1 kcal/mol

---

C#C/C(N)=[CH:1]/C.COC(=O)C#[CH:2]>>C#CC(=[NH2+])[CH:1](C)[CH:2]=C=C([O-])OC
formed C1–C2
ΔE = 14 ± 2 kcal/mol

C/[CH:2]=C(\N)C#[CH:1].COC(=O)[C:4]#[CH:3]>>COC(=O)[C:4]1=[CH:3][CH:1]=C=C(N)[CH:2]1C
formed C1–C3, C2–C4
ΔE = -46 ± 1 kcal/mol

C#C/C(=C/C)[NH2:1].C#[C:2]C(=O)OC>>C#C/C(=C/C)[NH2+:1][C:2](=[CH-])C(=O)OC
formed N1–C2
ΔE = 27 ± 1 kcal/mol

---

CSC(C)(Cl)CN([NH2:1])[SH:2]>>CSC(C)(Cl)CN([NH3+:1])[S-:2]
broken S2–H3; formed N1–H3
ΔE = 19 ± 1 kcal/mol

CS[C:1](CN(N)S)([CH3:2])[Cl:3]>>CS[C:1](CN(N)S)=[CH2:2].[ClH:3]
broken C1–Cl3, C2–H4; formed Cl3–H4
ΔE = 18 ± 1 kcal/mol

C[S:1][C:2](Cl)(CN(N)S)[CH3:3]>>C[SH:1].NN(S)C[C:2](Cl)=[CH2:3]
broken S1–C2, C3–H4; formed S1–H4
ΔE = 24 ± 1 kcal/mol